Loss of carbon dioxide, calculated (gas phase, no zero-point energy; products apart; closed-shell steps only; machine-learned potential, ±0.6 kcal/mol)

(reaction energy; kcal/mol)
CN1CCC1C(=O)O → CN1CCC1.O=C=O: -1
NS(=O)(=O)CC(=O)O → C=S(N)(=O)O.O=C=O: +39
CC1CC=NC(OC=O)=N1 → CC1CC=NC=N1.O=C=O: -15
CC(C)(C(=O)O)C(CN)CN → CC(C)C(CN)CN.O=C=O: -5